Loss of hydrogen bromide, calculated (gas phase, no zero-point energy; products apart; closed-shell steps only; ±0.6 kcal/mol)

(barrier, reaction energy; kcal/mol)
NC(CBr)C(=O)Cl | Br.C=C(N)C(=O)Cl | 58.6 | 13.3
C#CC[C@@H](Br)[C@@H](O)C[SiH3] | Br.C#C/C=C/C(O)C[SiH3] | 53.3 | 20.5
Br[C@H]1C[C@]2(CP2)C1 | Br.C1=CC2(C1)CP2 | 59.7 | 25.5
COCC(C)CBr | Br.C=C(C)COC | 58.1 | 20.7
CC1=CCC(C)(Br)C1=O | Br.CC1=CC=C(C)C1=O | 55.0 | 24.2
CNC(C)(C)C(C)(N)Br | Br.C=C(N)C(C)(C)NC | 79.8 | 22.8
CCC(=C=C(Cl)Br)CC | Br.C/C=C(/C#CCl)CC | 47.6 | 21.6
C=C1SC1C(=O)Br | Br.C=C1SC1=C=O | 47.4 | 40.7
C/N=C(/C)CCBr | Br.C=C/C(C)=N\C | 57.5 | 18.9
CO/C(C#N)=C(/Cl)C(=O)Br | Br.N#CC1=C(Cl)C(=O)CO1 | 55.6 | -3.6
NC(CBr)C(=O)Cl | Br.CC(=N)C(=O)Cl | 56.3 | 12.5
C/C(CN)=N\C(C)CBr | Br.C=C(C)/N=C(\C)CN | 58.4 | 17.9